Reactions found by calculation (electronic energies, gas phase; reactants and products apart)

reactant: C=C1CC([NH2:1])=C1/C(N)=[C:2](\C)O
product: C=C1CC(=[NH:1])/C1=C(/N)[CH:2](C)O
bonds: broken N1–H3; formed C2–H3
barrier: 131 ± 3 kJ/mol
reaction energy: -8 ± 3 kJ/mol

* * *

reactant: FC(F)(F)c1ccc([CH:2](/C=[CH:1]/F)[O:3]C=[CH2:4])cc1
product: FC(F)(F)c1ccc(/[CH:2]=C/[CH:1](F)[CH2:4]C=[O:3])cc1
bonds: broken C2–O3; formed C1–C4
barrier: 136 ± 5 kJ/mol
reaction energy: -87 ± 5 kJ/mol

* * *

reactant: C[CH:2]1CCC/C1=C(\F)C#[CH:1]
product: C[C:2]1=C(C(F)=C=[CH2:1])CCC1
bonds: broken C2–H3; formed C1–H3
barrier: 193 ± 3 kJ/mol
reaction energy: -8 ± 3 kJ/mol

reactant: CC1CC[CH2:2]/C1=C(\F)C#[CH:1]
product: CC1CC[CH:2]=C1C(F)=C=[CH2:1]
bonds: broken C2–H3; formed C1–H3
barrier: 322 ± 3 kJ/mol
reaction energy: -5 ± 3 kJ/mol

* * *

reactant: N[CH:1](C(Br)=[O:2])[N:3](S)/C=[CH:4]/F
product: N/[CH:1]=C(\Br)[O:2][CH:4](F)/C=[N:3]\S
bonds: broken C1–N3; formed O2–C4
barrier: 160 ± 3 kJ/mol
reaction energy: +39 ± 3 kJ/mol

reactant: N[CH:1](C(Br)=[O:2])[N:3](S)/C=[CH:4]/F
product: N/[CH:1]=C(/Br)[O:2][CH:4](F)/C=[N:3]\S
bonds: broken C1–N3; formed O2–C4
barrier: 168 ± 3 kJ/mol
reaction energy: +39 ± 3 kJ/mol

reactant: N[CH:1](C(=O)Br)N(S)/C=[CH:2]/F
product: N[C:1](=C(\[O-])Br)/[N+](S)=C\[CH2:2]F
bonds: broken C1–H3; formed C2–H3
barrier: 180 ± 3 kJ/mol
reaction energy: +78 ± 3 kJ/mol

reactant: N[CH:1](N(S)/C=C/F)[C:2](=O)[Br:3]
product: N[C:1](N(S)/C=C/F)=[C:2]=O.[BrH:3]
bonds: broken C1–H4, C2–Br3; formed Br3–H4
barrier: 186 ± 3 kJ/mol
reaction energy: +149 ± 3 kJ/mol

reactant: N[CH:1](C(Br)=[O:2])[N:3](/C=C/F)[SH:4]
product: F/C=C/[N:3]=[S:4].N/[CH:1]=C(\Br)[OH:2]
bonds: broken C1–N3, S4–H5; formed O2–H5
barrier: 219 ± 3 kJ/mol
reaction energy: +172 ± 9 kJ/mol

reactant: NC([C:1](Br)=[O:2])[N:3](/C=[CH:5]/F)[SH:4]
product: N[C@@H]1[C@:1](Br)([SH:4])[O:2][C@H:5](F)C=[N:3]1
bonds: broken N3–S4; formed C1–S4, O2–C5
barrier: 260 ± 3 kJ/mol
reaction energy: -51 ± 3 kJ/mol

* * *

reactant: CC(C)=C([NH2:1])[SH:2]
product: CC(C)=C([NH3+:1])[S-:2]
bonds: broken S2–H3; formed N1–H3
barrier: 133 ± 2 kJ/mol
reaction energy: +90 ± 2 kJ/mol

reactant: C[C:1](C)=C(N)[SH:2]
product: C[CH:1](C)C(N)=[S:2]
bonds: broken S2–H3; formed C1–H3
barrier: 190 ± 2 kJ/mol
reaction energy: -67 ± 2 kJ/mol

reactant: CC(C)=[C:1]([NH2:2])[SH:3]
product: CC(C)=[C:1]=[NH:2].[SH2:3]
bonds: broken C1–S3, N2–H4; formed S3–H4
barrier: 250 ± 2 kJ/mol
reaction energy: +112 ± 2 kJ/mol

reactant: CC(=C(S)[NH2:2])[CH3:1]
product: CC(C(S)=[NH:2])=[CH2:1].[H:3][H:4]
bonds: broken C1–H3, N2–H4; formed H3–H4
barrier: 271 ± 2 kJ/mol
reaction energy: +122 ± 2 kJ/mol

* * *

reactant: CP(C)/[CH:1]=C/[CH2:2][O:3]C=[CH2:4]
product: CP(C)[CH:1](C=[CH2:2])[CH2:4]C=[O:3]
bonds: broken C2–O3; formed C1–C4
barrier: 152 ± 3 kJ/mol
reaction energy: -64 ± 3 kJ/mol

reactant: C=[CH:4][O:3][CH2:2]/C=[CH:1]/P(C)C
product: C=[C:4]=[O:3].CP(C)[CH2:1]C=[CH2:2]
bonds: broken C2–O3, C4–H5; formed C1–H5
barrier: 215 ± 3 kJ/mol
reaction energy: +22 ± 3 kJ/mol

reactant: CP(C)/[CH:1]=C/[CH2:2]O[CH:3]=[CH2:4]
product: CP(C)[CH:1]1C=[CH:2]O[CH2:3][CH2:4]1
bonds: broken C2–H5; formed C1–C4, C3–H5
barrier: 296 ± 3 kJ/mol
reaction energy: -91 ± 3 kJ/mol

reactant: CP(C)/[CH:1]=C/CO[CH:2]=[CH2:3]
product: CP(C)[C:1]1=CCO[CH:2]1[CH3:3]
bonds: broken C1–H4; formed C1–C2, C3–H4
barrier: 359 ± 3 kJ/mol
reaction energy: -81 ± 3 kJ/mol

* * *

reactant: C[N:1]1C=C(O)[O:2]1
product: C/[N:1]=C/C(O)=[O:2]
bonds: broken N1–O2
barrier: 56 ± 2 kJ/mol
reaction energy: -321 ± 2 kJ/mol

reactant: C[N:1]1C=C(O)[O:2]1
product: C/[N:1]=C\C(O)=[O:2]
bonds: broken N1–O2
barrier: 67 ± 9 kJ/mol
reaction energy: -297 ± 2 kJ/mol

* * *

reactant: CC[C@:1]([C@@H]1CO1)([OH:2])[F:3]
product: CC[C:1](C1CO1)=[O:2].[FH:3]
bonds: broken C1–F3, O2–H4; formed F3–H4
barrier: 190 ± 2 kJ/mol
reaction energy: +48 ± 2 kJ/mol

reactant: CC[C@](O)(F)[C@@H:1]1[CH2:2][O:3]1
product: CCC(O)(F)[C:1]([CH3:2])=[O:3]
bonds: broken C1–H4, C2–O3; formed C2–H4
barrier: 273 ± 9 kJ/mol
reaction energy: -111 ± 2 kJ/mol

reactant: CC[C@](O)(F)[C@@H:1]1[CH2:2][O:3]1
product: CCC(O)(F)[CH2:1][CH:2]=[O:3]
bonds: broken C1–O3, C2–H4; formed C1–H4
barrier: 274 ± 9 kJ/mol
reaction energy: -92 ± 2 kJ/mol

* * *

reactant: C[C:4]#C[CH:1](/C=C/C1CC1)[O:2]C=[CH2:3]
product: C[C:4](=C=[CH:1]/C=C/C1CC1)[CH2:3]C=[O:2]
bonds: broken C1–O2; formed C3–C4
barrier: 117 ± 2 kJ/mol
reaction energy: -96 ± 2 kJ/mol

reactant: C=COC(/[CH:1]=C/[CH:2]1CC1)[C:3]#[C:4]C
product: C=CO[C@H]1[C@H:1](C=[C:2]2CC2)/[C:3]1=[CH:4]/C
bonds: broken C2–H5; formed C1–C3, C4–H5
barrier: 256 ± 2 kJ/mol
reaction energy: +65 ± 2 kJ/mol

reactant: C=CO[CH:2](/C=[CH:1]/C1CC1)[C:3]#[C:4]C
product: C=CO[C:2]1=C[CH:1](C2CC2)[C:4](C)=[CH:3]1
bonds: broken C2–H5; formed C1–C4, C3–H5
barrier: 285 ± 2 kJ/mol
reaction energy: -147 ± 2 kJ/mol

* * *

reactant: C[S:1][CH:2]([OH:3])[CH:4]=[S:5].c1o[nH+:7]cc1[S-:6]
product: C[S:1][CH:4]([CH:2]=[O:3])[SH:5].c1o[n:7]cc1[SH:6]
bonds: broken S1–C2, O3–H8, N7–H9; formed S1–C4, S5–H9, H8–S6
barrier: 0 ± 4 kJ/mol
reaction energy: -161 ± 4 kJ/mol

reactant: CSC(O)[CH:1]=[S:2].[S-]c1c[nH+:4]o[cH:3]1
product: CSC(O)[CH:1]1[S:2][CH:3]2O[NH+:4]1C=C2[S-]
bonds: formed C1–N4, S2–C3
barrier: 34 ± 4 kJ/mol
reaction energy: -26 ± 4 kJ/mol

* * *

reactant: CC/[C:1](=C/C(C)=[O:2])CC=O
product: CC[C:1]1(CC=O)C=C(C)[O:2]1
bonds: formed C1–O2
barrier: 207 ± 2 kJ/mol
reaction energy: +97 ± 2 kJ/mol

reactant: CC/[C:1](=C/C(C)=[O:2])C[CH:3]=O
product: CC[CH:1]1C=C(C)[O:2][C:3](=O)C1
bonds: broken C3–H4; formed C1–H4, O2–C3
barrier: 225 ± 2 kJ/mol
reaction energy: -77 ± 2 kJ/mol

* * *

reactant: NC(=O)/[CH:1]=C/[CH:2]([SiH3])[O:3]C=[CH2:4]
product: NC(=O)[CH:1](/C=[CH:2]\[SiH3])[CH2:4]C=[O:3]
bonds: broken C2–O3; formed C1–C4
barrier: 130 ± 3 kJ/mol
reaction energy: -71 ± 3 kJ/mol

reactant: C=CO[CH:1](/C=C/C(N)=[O:2])[SiH3:3]
product: C=CO/[CH:1]=C/C=C(/N)[O:2][SiH3:3]
bonds: broken C1–Si3; formed O2–Si3
barrier: 202 ± 3 kJ/mol
reaction energy: -17 ± 3 kJ/mol

reactant: C=COC([SiH3])/C=C/C([NH2:1])=[O:2]
product: C=COC([SiH3])/C=C/C(=[NH:1])[OH:2]
bonds: broken N1–H3; formed O2–H3
barrier: 216 ± 3 kJ/mol
reaction energy: +50 ± 3 kJ/mol

reactant: NC(=O)/C=C/[CH:1]([O:2]C=[CH2:3])[SiH3:4]
product: C(=[O:2])[CH3:3].NC(=O)/C=C/[CH:1]=[SiH2:4]
bonds: broken C1–O2, Si4–H5; formed C3–H5
barrier: 220 ± 9 kJ/mol
reaction energy: +72 ± 3 kJ/mol

reactant: C=CO[CH:2](/[CH:1]=C/C(N)=[O:3])[SiH3:4]
product: C=C/[O+]=[CH:2]/[CH:1](/C=C(/N)[OH:3])[SiH2-:4]
bonds: broken C2–Si4, Si4–H5; formed C1–Si4, O3–H5
barrier: 231 ± 3 kJ/mol
reaction energy: +189 ± 3 kJ/mol

reactant: C=CO[CH:1]([SiH3])/C=C/C(N)=[O:2]
product: C=CO/[C:1]([SiH3])=C\C=C(\N)[OH:2]
bonds: broken C1–H3; formed O2–H3
barrier: 308 ± 3 kJ/mol
reaction energy: +70 ± 3 kJ/mol